Computed reactant, transition state and product (gas phase, no zero-point energy; machine-learned potential, ±0.3 kcal/mol)

C#CCCOCC=O → OC1C=C=CCOC1

Reactant (Å):
C -1.625 -0.808 -0.128
O -1.033 -0.139 0.957
C -0.545 1.148 0.640
C -0.631 -1.583 -0.970
O -0.875 -1.949 -2.093
C 0.696 1.148 -0.251
C 1.814 0.422 0.343
C 2.721 -0.190 0.849
H -2.193 -0.132 -0.775
H -2.322 -1.536 0.291
H -1.332 1.733 0.150
H -0.307 1.612 1.594
H 0.328 -1.813 -0.473
H 0.986 2.187 -0.421
H 0.467 0.731 -1.234
H 3.522 -0.724 1.294

Transition state (Å), 46.9 kcal/mol above it:
C -1.033 -0.960 0.437
O -0.912 0.276 1.128
C -0.695 1.441 0.353
C 0.054 -1.268 -0.606
O -0.060 -0.618 -1.713
C 0.662 1.394 -0.369
C 1.518 0.463 0.210
C 1.590 -0.781 0.385
H -1.983 -0.992 -0.106
H -1.041 -1.715 1.222
H -1.479 1.552 -0.404
H -0.759 2.269 1.054
H 0.361 -2.312 -0.697
H 1.032 2.304 -0.822
H 0.388 0.589 -1.310
H 2.028 -1.532 1.009

Product (Å), at 2.2 kcal/mol:
C -1.003 -0.609 -0.067
O -0.934 0.070 1.183
C -0.653 1.459 1.093
C 0.286 -1.396 -0.367
O 0.222 -1.985 -1.654
C 0.452 1.738 0.090
C 1.300 0.751 -0.091
C 1.508 -0.546 -0.090
H -1.204 0.089 -0.884
H -1.833 -1.310 -0.011
H -1.542 1.997 0.749
H -0.421 1.784 2.104
H 0.333 -2.234 0.331
H 0.385 2.598 -0.562
H 0.349 -1.285 -2.299
H 2.424 -1.011 0.246

Changing bonds at start, saddle and product (Å; atoms numbered as listed): C6–H15 1.09, 1.27, 3.85; C4–C8 4.06, 1.89, 1.51; O5–H15 3.12, 1.35, 0.96